Computed activation energies (gas phase, no zero-point energy; relative to separate molecules; closed-shell steps only)

# O=C(O)Cc1cccnc1F

| product | barrier (kJ/mol) |
|---|---|
| C=C1CC=CN=C1F.O=C=O | 263 ± 3 |
| C=C1C=CC=NC1F.O=C=O | 292 ± 3 |
| Cc1cccnc1F.O=C=O | 312 ± 3 |
| O=C1CC2=CC=CNC2(F)O1 | 316 ± 3 |
| O.O=C=Cc1cccnc1F | 316 ± 3 |
| O=C(O)[C@H]1[C@H]2C=CN=C(F)[C@H]21 | 353 ± 9 |
| C=C1[C]N=CC=C1.F.O=C=O | 379 ± 3 |

* * *

# C1=C(Oc2ccccc2)CC1.P

| product | barrier (kJ/mol) |
|---|---|
| PC1(Oc2ccccc2)CCC1 | 183 ± 4 |
| P[C@H]1CC[C@@H]1Oc1ccccc1 | 215 ± 4 |
| PC1C=CC=C(OC2=CCC2)C1 | 233 ± 9 |
| PC1C=C(OC2=CCC2)C=CC1 | 235 ± 9 |
| PC1CC=CC=C1OC1=CCC1 | 242 ± 9 |

* * *

# FCCS.NC1=CCN[C]1

| product | barrier (kJ/mol) |
|---|---|
| NC1=CCNC1SCCF | -1 ± 3 |

* * *

# ClCc1cccnc1C1CCC1

| product | barrier (kJ/mol) |
|---|---|
| C=CCCc1ncccc1CCl | 290 ± 9 |
| CCC/C=c1\nccc\c1=C\Cl | 305 ± 4 |
| C=CC(C)c1ncccc1CCl | 333 ± 9 |
| ClCC1=CCC=N[C@@]12[C@H]1CC[C@H]12 | 340 ± 4 |
| C=C(CC)c1ncccc1CCl | 351 ± 9 |